Computed reactant, transition state and product (gas phase, no zero-point energy; from a machine-learned potential, ±0.6 kcal/mol)

C=C/C=C(\C#N)CC → CCC1(C#N)C=CC1 (ring closure (ring of 4))

17
reactant, positions in Å
C -0.8 -1.9 2.1
C -1.2 -0.7 1.7
C -0.5 0.1 0.7
N 0.3 -2.8 -1.1
C 0.2 -1.7 -0.7
C 0.1 -0.3 -0.4
C 0.8 0.6 -1.4
C 0.7 2.1 -1.1
H 0.0 -2.5 1.7
H -1.4 -2.5 2.9
H -2.0 -0.2 2.2
H -0.6 1.2 0.9
H 1.8 0.3 -1.5
H 0.3 0.4 -2.4
H -0.4 2.4 -1.0
H 1.2 2.7 -1.8
H 1.2 2.3 -0.1

17
transition state, 44.5 kcal/mol above the reactant
C -0.2 -1.2 1.7
C -1.4 -0.4 1.6
C -1.2 0.3 0.5
N -0.9 -2.7 -1.4
C -0.6 -1.7 -0.8
C -0.3 -0.4 -0.3
C 0.8 0.3 -1.1
C 1.1 1.7 -0.7
H 0.7 -0.8 1.7
H -0.3 -2.3 2.0
H -2.2 -0.5 2.3
H -1.7 1.2 0.2
H 1.7 -0.3 -1.1
H 0.5 0.3 -2.2
H 0.2 2.3 -0.9
H 1.9 2.1 -1.2
H 1.3 1.7 0.4

17
product, 10.5 kcal/mol relative to the reactant
C -0.1 -0.9 1.3
C -1.3 -0.1 1.5
C -1.5 0.2 0.2
N -0.9 -2.7 -1.7
C -0.6 -1.8 -1.1
C -0.3 -0.6 -0.3
C 0.8 0.2 -0.9
C 1.2 1.5 -0.3
H 0.8 -0.6 1.7
H -0.2 -2.0 1.5
H -1.9 0.2 2.4
H -2.2 0.8 -0.4
H 1.7 -0.5 -0.9
H 0.6 0.3 -2.0
H 0.3 2.2 -0.4
H 2.0 1.9 -0.7
H 1.4 1.4 0.8

Changing bonds at start, saddle and product (Å; atoms numbered as listed): C1–C6 3.14, 2.18, 1.57